Calculated reactions, lowest barriers found (gas phase, no zero-point energy; from a machine-learned potential, ±1.1 kcal/mol)

reaction, barrier, reaction energy (kcal/mol)
O=C1NC(=O)[C@@H](c2ccc(Cl)cc2)[C@H]1O >> O=C1N[C@]2(O)O[C@@H]2[C@@H]1c1ccc(Cl)cc1  49.9  29.4
O=C1NC(=O)[C@@H](c2ccc(Cl)cc2)[C@H]1O >> O=C1N=C(O)[C@H](O)[C@@H]1c1ccc(Cl)cc1  56.6  16.8